Computed reactions and their energies (gas phase, electronic energies; relative to the pair in contact; ±1.8 kJ/mol)

From C#CC=C.C[S-]
1. [CH-]=C=CCSC; energy change +9 kJ/mol
2. [CH-]=C(C=C)SC; energy change +11 kJ/mol
3. C=C/[C-]=C\SC; energy change +7 kJ/mol
4. C#CC(C)S[CH2-]; energy change +57 kJ/mol